Reactions found by calculation (gas phase, electronic energies; relative to the pair in contact; products in contact; ±0.5 kcal/mol)

reactant: C[O-:2].C[Si](C)(C)C1=[CH:1]C1
product: C[Si](C)(C)[C-]1C[CH:1]1[O:2]C
bonds: formed C1-O2
barrier: 7 kcal/mol
reaction energy: -14 kcal/mol

reactant: C#C[C:1]1=CC1.[F-:2]
product: C#C[C:1]1([F:2])[CH-]C1
bonds: formed C1-F2
barrier: 8 kcal/mol
reaction energy: 0 kcal/mol

reactant: C(C1=CC1)#[CH:1].[F-:2]
product: C(C1=CC1)#[C-:1].[FH:2]
bonds: broken C1-H3; formed H3-F2
barrier: 9 kcal/mol
reaction energy: -19 kcal/mol

reactant: C#[C:1]C1=CC1.[F-:2]
product: [CH-]=[C:1](C1=CC1)[F:2]
bonds: formed C1-F2
barrier: 10 kcal/mol
reaction energy: 3 kcal/mol

reactant: COC(=O)[C:1]1=CC1.C[S-:2]
product: COC(=O)[C:1]1([S:2]C)[CH-]C1
bonds: formed C1-S2
barrier: 9 kcal/mol
reaction energy: -2 kcal/mol

reactant: COC(=O)[C:1]1=C[CH2:2]1.C[S-:3]
product: COC([O-])=[C:1]=C[CH2:2][S:3]C
bonds: broken C1-C2; formed C2-S3
barrier: 21 kcal/mol
reaction energy: -24 kcal/mol

reactant: COC(=O)C1=[CH:1][CH2:2]1.C[S-:3]
product: COC(=O)C(=[CH-:1])[CH2:2][S:3]C
bonds: broken C1-C2; formed C2-S3
barrier: 30 kcal/mol
reaction energy: -14 kcal/mol

reactant: C=C[C:1]1=CC1.C[S-:2]
product: C=C[C:1]1([S:2]C)[CH-]C1
bonds: formed C1-S2
barrier: 10 kcal/mol
reaction energy: 3 kcal/mol

reactant: C=CC1=[CH:1][CH2:2]1.C[S-:3]
product: C=CC(=[CH-:1])[CH2:2][S:3]C
bonds: broken C1-C2; formed C2-S3
barrier: 25 kcal/mol
reaction energy: -10 kcal/mol

reactant: C=C[C:1]1=C[CH2:2]1.C[S-:3]
product: C=C/[C-:1]=C/[CH2:2][S:3]C
bonds: broken C1-C2; formed C2-S3
barrier: 26 kcal/mol
reaction energy: -14 kcal/mol

reactant: Clc1ccc(C2=[CH:1]C2)cc1.N#[C-:2]
product: N#[C:2][CH:1]1C[C-]1c1ccc(Cl)cc1
bonds: formed C1-C2
barrier: 13 kcal/mol
reaction energy: -17 kcal/mol

reactant: Clc1ccc(C2=[CH:1][CH2:2]2)cc1.N#[C-:3]
product: N#[C:3][CH2:2]C(c1ccc(Cl)cc1)=[CH-:1]
bonds: broken C1-C2; formed C2-C3
barrier: 34 kcal/mol
reaction energy: -11 kcal/mol

reactant: Clc1ccc([C:1]2=C[CH2:2]2)cc1.N#[C-:3]
product: N#[C:3][C-:1](C=[CH2:2])c1ccc(Cl)cc1
bonds: broken C1-C2; formed C1-C3
barrier: 39 kcal/mol
reaction energy: -54 kcal/mol

reactant: CC#C[C:1]1=C[CH2:2]1.[Br-:3]
product: C[C-]=C=[C:1](C=[CH2:2])[Br:3]
bonds: broken C1-C2; formed C1-Br3
barrier: 35 kcal/mol
reaction energy: 4 kcal/mol

reactant: BrC1=[CH:1][CH2:2]1.C[O+]=[CH2:3]
product: C/[O+]=[CH:3]/[CH2:1]C(Br)=[CH2:2]
bonds: broken C1-C2, C3-H4; formed C1-C3, C1-H4
barrier: 38 kcal/mol
reaction energy: -63 kcal/mol

reactant: C1[CH:1]=[CH:2]1.[BH4-:3]
product: C1[CH2:1][CH:2]1[BH3-:3]
bonds: broken B3-H4; formed C1-H4, C2-B3
barrier: 21 kcal/mol
reaction energy: -51 kcal/mol

reactant: C1=[CH:1][CH2:2]1.[BH4-:3]
product: C(=[CH-:1])[CH3:2].[BH3:3]
bonds: broken C1-C2, B3-H4; formed C2-H4
barrier: 35 kcal/mol
reaction energy: 13 kcal/mol

reactant: C1=[CH:1][CH2:2]1.[BH4-:3]
product: C([CH2:1][BH3-:3])=[CH2:2]
bonds: broken C1-C2, B3-H4; formed C1-B3, C1-H4
barrier: 37 kcal/mol
reaction energy: -60 kcal/mol

reactant: C1=[CH:1]C1.[BH4-:2]
product: C1=[C:1]([BH3-:2])C1.[H:3][H:4]
bonds: broken C1-H3, B2-H4; formed C1-B2, H3-H4
barrier: 64 kcal/mol
reaction energy: -6 kcal/mol